Calculated reactions (gas phase, no zero-point energy; reactants and products apart; ±0.6 kcal/mol)

CC(C(C)(C)/[N:2]=[CH:1]/C)[NH2:3]>>C[C@@H]1C(C)(C)[NH:2][C@H:1](C)[NH:3]1
broken N3–H4; formed C1–N3, N2–H4
ΔE -9 kcal/mol, barrier 52 kcal/mol

CC(N)C(C)(C)/[N:2]=C/[CH3:1]>>CC(N)C(C)(C)[NH:2]C=[CH2:1]
broken C1–H3; formed N2–H3
ΔE 4 kcal/mol, barrier 66 kcal/mol

C/C=N/[C:1](C)(C)[CH:2](C)[NH2:3]>>C/C=N/[CH:1](C)C.C[CH:2]=[NH:3]
broken C1–C2, N3–H4; formed C1–H4
ΔE 18 kcal/mol, barrier 98 kcal/mol

* * *

CCOC1=[CH:1][NH:2]1.OC(=S)[CH:4]=[NH:3]>>CCOC1=[N:2][C@H:1]1[C@H:4](C(O)=S)[NH2:3]
broken N2–H5; formed C1–C4, H5–N3
ΔE -60 kcal/mol, barrier -2 kcal/mol

* * *

CN1[SiH2]C[NH:2]/C1=[C:1](\C)F>>CN1[SiH2]C[N:2]=C1[CH:1](C)F
broken N2–H3; formed C1–H3
ΔE -15 kcal/mol, barrier 51 kcal/mol

C/C(F)=[C:1]1\[NH:2]C[SiH2][N:3]1C>>CC(F)=[C:1]=[N:2]C[SiH2][NH:3]C
broken C1–N3, N2–H4; formed N3–H4
ΔE 21 kcal/mol, barrier 67 kcal/mol

CN1[SiH2]CN/C1=[C:2](\[CH3:1])[F:3]>>CN1[SiH2]CNC1=[C:2]=[CH2:1].[FH:3]
broken C1–H4, C2–F3; formed F3–H4
ΔE 24 kcal/mol, barrier 70 kcal/mol

* * *

OCC(C=C=[NH:1])=[O:2]>>OC/C(=C/C#[N:1])[OH:2]
broken N1–H3; formed O2–H3
ΔE -14 kcal/mol, barrier 28 kcal/mol

N=C=C[C:1](C[OH:3])=[O:2]>>N=C=C[C:1]1([OH:2])C[O:3]1
broken O3–H4; formed C1–O3, O2–H4
ΔE 26 kcal/mol, barrier 52 kcal/mol

N=[C:1]=[CH:2]C(=O)C[OH:3]>>N=[C:1]1[CH2:2]C(=O)C[O:3]1
broken O3–H4; formed C1–O3, C2–H4
ΔE -21 kcal/mol, barrier 53 kcal/mol

OCC(C=[C:2]=[NH:1])=[O:3]>>OCc1c[cH:2][n:1][o:3]1
broken N1–H4; formed N1–O3, C2–H4
ΔE 8 kcal/mol, barrier 65 kcal/mol

O=C(CO)[CH:2]=C=[NH:1]>>O=C(CO)[CH2:2]C#[N:1]
broken N1–H3; formed C2–H3
ΔE -18 kcal/mol, barrier 65 kcal/mol

N=C=CC(=[O:1])[CH2:2]O>>N=C=C/C([OH:1])=[CH:2]\O
broken C2–H3; formed O1–H3
ΔE 16 kcal/mol, barrier 69 kcal/mol